Calculated relative energies of isomers, eV (gas phase, electronic energies; best shapes found)

O=C/C=C(\O)CCO  0.00
O=CCC(=O)CCO  0.12 ± 0.01
O=C(/C=C/O)CCO  0.22 ± 0.01
O=C/C=C(/O)CCO  0.30 ± 0.01
O=CC/C(O)=C/CO  0.52 ± 0.01
O=CCC1(O)CCO1  0.67 ± 0.01
OC/C=C1/CC(O)O1  1.11 ± 0.01

S=C1CN(S)C=C1S  0.00
S=C1CN(S)CC1=S  0.65 ± 0.02
S=C1CN([S-])CC1=[SH+]  1.03 ± 0.09

CC(=O)CC(O)[SiH2]Br  0.00
O[C@@H]1C[C@@H](CBr)O[SiH2]1  0.38 ± 0.02
O=C(CBr)CC(O)[SiH3]  1.77 ± 0.02
O/C(=C\C(O)[SiH3])CBr  2.12 ± 0.02
O[C@@]1(CBr)C[C@@H]([SiH3])O1  2.29 ± 0.02
O/C(=C/Br)CC(O)[SiH3]  2.32 ± 0.02

CO[C@@H]1O[C@](C)(O)C=C1Cl  0.00
COC/C(Cl)=C\OC(C)=O  0.16 ± 0.03
COC(O)/C(Cl)=C\C(C)=O  0.16 ± 0.03
CO/C=C(\Cl)C(O)C(C)=O  0.38 ± 0.03
CO[C@H]1[C@@H](Cl)[C@@H]1OC(C)=O  0.62 ± 0.03
C=C(O)C(O)/C(Cl)=C/OC  0.93 ± 0.03
CO/C=C(\Cl)[C@@H]1O[C@]1(C)O  1.10 ± 0.03

CP(C)CC(=O)CC(O)C(N)=O  0.00
CP(C)C[C@@]1(O)C[C@@H](O)C(=O)N1  0.06 ± 0.04
CP(C)CC(=O)CC(O)C(=N)O  0.56 ± 0.04
CP(C)C[C@@]1(O)C[C@@H](O)C(=N)O1  0.70 ± 0.04
CP(C)C[C@@]1(O)C[C@@H](C(N)=O)O1  0.71 ± 0.04
CP(C)CC(=O)C/C(O)=C(/N)O  1.03 ± 0.04
CP(C)CC(=O)C[C@@H]1O[C@@]1(N)O  1.54 ± 0.04

CC(=O)OCC(=O)CC(O)F  0.00
CC(=O)OC/C(O)=C\C(O)F  0.44 ± 0.03
CC(=O)OC[C@@]1(O)C[C@@H](F)O1  0.50 ± 0.03
CC(=O)O/C=C(/O)CC(O)F  0.50 ± 0.03
C[C@@]1(O)OC=C(C[C@@H](O)F)O1  0.66 ± 0.03
C=C(O)OCC(=O)CC(O)F  1.20 ± 0.03

CS(=O)CC(=O)CC(O)C1CC1  0.00
CS(=O)/C=C(\O)CC(O)C1CC1  0.15 ± 0.04
CS(=O)C/C(O)=C/C(O)C1CC1  0.35 ± 0.04
C[S+](O)/C=C(\[O-])CC(O)C1CC1  0.79 ± 0.04
[CH2-][S+](O)CC(=O)CC(O)C1CC1  1.32 ± 0.04

CO[C@@H](Cl)[C@](C)(N)F  0.00
CO[C@H](N)[C@](C)(F)Cl  0.17 ± 0.02
CO[C-](Cl)C(C)([NH3+])F  2.92 ± 0.02

C=C(C=O)/C(=N/O)NC  0.00
C=C(C=O)/C(=N\O)NC  0.00
C=C(C=O)C1(NC)NO1  0.82 ± 0.03
C=C(C=O)C1([NH2+]C)[N-]O1  2.35 ± 0.03

CC(=O)OCC1=C[C@@H](O)[C@H](C)O1  0.00
CC(=O)OCC1=CC(O)CCO1  0.06 ± 0.02
C=CC(O)CC(=O)COC(C)=O  0.12 ± 0.02
CC(=O)O/C=C1/CC(O)CCO1  0.20 ± 0.02